Calculated reactions, lowest barriers found (electronic energies, gas phase; reactants and products apart; closed-shell steps only)

From CNC(C)CS.NC(S)=C=C=S
* CN[C@@H](C)CS[C@@](N)(S)C=C=S, activation energy 142 ± 4 kJ/mol   ΔE = -62 ± 4 kJ/mol  (addition)

---

From NNC(=O)OC1CC1
* C=CCOC(=O)NN, activation energy 233 ± 2 kJ/mol   ΔE = -29 ± 2 kJ/mol
* NN=C=O.OC1CC1, activation energy 246 ± 2 kJ/mol   ΔE = +136 ± 2 kJ/mol
* C1=CC1.NNC(=O)O, activation energy 262 ± 2 kJ/mol   ΔE = +166 ± 2 kJ/mol
* NNC(=O)CCC=O, activation energy 318 ± 2 kJ/mol   ΔE = -67 ± 2 kJ/mol
* O=C1NN1.OC1CC1, activation energy 338 ± 2 kJ/mol   ΔE = +220 ± 2 kJ/mol

---

From C/C=C/O[C@@H](C)[C@H](C)COC
* C/C=C/OC(C)C(C)C.C=O, activation energy 373 ± 9 kJ/mol   ΔE = +36 ± 2 kJ/mol  (loss of formaldehyde)

---

From O[C@@H]1[C@H]2OCNN12
* C=[NH+][N-]C(O)C=O, activation energy 89 ± 2 kJ/mol   ΔE = -22 ± 2 kJ/mol
* O=CC1NNCO1, activation energy 189 ± 2 kJ/mol   ΔE = -96 ± 2 kJ/mol
* OCC1N=NCO1, activation energy 201 ± 2 kJ/mol   ΔE = -111 ± 2 kJ/mol
* OCC1=NNCO1, activation energy 215 ± 2 kJ/mol   ΔE = -125 ± 2 kJ/mol

---

From C=COP(CC)CSC
* CC/P=C\SC.CC=O, activation energy 194 ± 3 kJ/mol   ΔE = +87 ± 3 kJ/mol  (loss of acetaldehyde)
* C/C=P/CSC.CC=O, activation energy 207 ± 3 kJ/mol   ΔE = +103 ± 3 kJ/mol  (loss of acetaldehyde)

---

From CO[C@@]1(CN)CC[C@]12C[C@H]2C
* CO.C[C@@H]1C[C@]12CC/C2=C/N, activation energy 293 ± 3 kJ/mol   ΔE = +70 ± 3 kJ/mol  (loss of methanol)
* CO[C@H]1CC[C@]2(C[C@H]2C)[C@H]1N, activation energy 449 ± 3 kJ/mol   ΔE = -80 ± 3 kJ/mol